Computed reactions and barriers (gas phase, electronic energies; relative to the pair in contact; machine-learned potential, ±0.03 eV)

CP(C)C[C:1](=O)F.N#[C-:2]>>CP(C)C[C:1]([O-])(F)[C:2]#N
formed C1-C2
Ea = 0.31 eV, ΔE -0.11 eV

C[P:3](C)[CH2:1][C:2](=O)F.N#[C-:4]>>C[P:3](C)[C:2]([O-])(F)[CH2:1][C:4]#N
broken C1-P3; formed C1-C4, C2-P3
Ea = 1.96 eV, ΔE -0.09 eV